Computed reactions and barriers (gas phase, electronic energies; reactants and products apart; closed-shell steps only; machine-learned potential)

reactant: C#CCCN(C)C([CH2:1][CH2:3][OH:4])=[O:2]
product: C#CCCN(C)C(=[CH2:1])[OH:2].[CH2:3]=[O:4]
bonds: broken C1-C3, O4-H5; formed O2-H5
reaction energy: 45 ± 1 kcal/mol
barrier: 46 ± 1 kcal/mol

reactant: C#CCCN(C)[C:1](CC[OH:3])=[O:2]
product: C#CCCN(C)[C:1]1([OH:2])CC[O:3]1
bonds: broken O3-H4; formed C1-O3, O2-H4
reaction energy: 29 ± 1 kcal/mol
barrier: 51 ± 1 kcal/mol

reactant: CN(C[CH2:3]C#[CH:4])[C:1](CCO)=[O:2]
product: CN1C[CH:3]=C=[CH:4][C:1]1(CCO)[OH:2]
bonds: broken C3-H5; formed C1-C4, O2-H5
reaction energy: 38 ± 1 kcal/mol
barrier: 63 ± 1 kcal/mol

reactant: C#CCC[N:3]([C:1](CCO)=[O:2])[CH3:4]
product: C#CCC[N:3]=[CH2:4].OCC[C:1][OH:2]
bonds: broken C1-N3, C4-H5; formed O2-H5
reaction energy: 94 ± 1 kcal/mol
barrier: 95 ± 1 kcal/mol

reactant: C#CCCN(C)C(=O)[CH2:1][CH2:2][OH:3]
product: C#CCCN(C)C(=O)[CH3:1].[CH2:2]=[O:3]
bonds: broken C1-C2, O3-H4; formed C1-H4
reaction energy: 21 ± 1 kcal/mol
barrier: 96 ± 1 kcal/mol

---

reactant: C1=C[CH:3]=[CH:4]C1.O=S(Cl)([CH2:1]c1ccc(Cl)cc1)=[O:2]
product: O=S(Cl)(=[CH:1]c1ccc(Cl)cc1)[O:2][CH:3]1C=CC[CH2:4]1
bonds: broken C1-H5; formed O2-C3, H5-C4
reaction energy: 29 ± 1 kcal/mol
barrier: 48 ± 1 kcal/mol

---

reactant: CN(C(=O)CC1CC1)[CH2:1][S:2][CH3:3]
product: CN(C(=O)CC1CC1)[CH3:1].[S:2]=[CH2:3]
bonds: broken C1-S2, C3-H4; formed C1-H4
reaction energy: 28 ± 1 kcal/mol
barrier: 66 ± 1 kcal/mol

reactant: CSCN(C)C([CH2:1]C1CC1)=[O:2]
product: CSCN(C)/C(=[CH:1]\C1CC1)[OH:2]
bonds: broken C1-H3; formed O2-H3
reaction energy: 25 ± 1 kcal/mol
barrier: 66 ± 1 kcal/mol

reactant: CSCN(C)C(=O)C[CH:1]1[CH2:2][CH2:3]1
product: CSCN(C)C(=O)C[C:1]([CH3:2])=[CH2:3]
bonds: broken C1-H4, C2-C3; formed C2-H4
reaction energy: -8 ± 1 kcal/mol
barrier: 71 ± 2 kcal/mol

reactant: CSCN(C)C([CH2:1][CH:3]1C[CH2:4]1)=[O:2]
product: C1[CH:3]=[CH:4]1.CSCN(C)C(=[CH2:1])[OH:2]
bonds: broken C1-C3, C4-H5; formed O2-H5
reaction energy: 75 ± 1 kcal/mol
barrier: 87 ± 1 kcal/mol

---

reactant: O=[S:1](Cl)(CC(F)F)=[O:2].[FH:3]
product: O=[S:1](Cl)(CC(F)F)([OH:2])[F:3]
bonds: broken F3-H4; formed S1-F3, O2-H4
reaction energy: 31 ± 1 kcal/mol
barrier: 37 ± 1 kcal/mol

reactant: O=[S:1](=O)(CC(F)F)[Cl:2].[FH:3]
product: O=[S:1](=O)(CC(F)F)[F:3].[ClH:2]
bonds: broken S1-Cl2, F3-H4; formed S1-F3, Cl2-H4
reaction energy: -7 ± 1 kcal/mol
barrier: 51 ± 1 kcal/mol

reactant: O=[S:2](Cl)([CH2:1]C(F)F)=[O:3].[FH:4]
product: FC(F)[CH2:1][F:4].O=[S:2](Cl)[OH:3]
bonds: broken C1-S2, F4-H5; formed C1-F4, O3-H5
reaction energy: 7 ± 1 kcal/mol
barrier: 72 ± 1 kcal/mol

---

reactant: CO[C:1](CS(=O)(=O)Cl)=[O:2].C[SH:3]
product: CO[C:1](CS(=O)(=O)Cl)([OH:2])[S:3]C
bonds: broken S3-H4; formed C1-S3, O2-H4
reaction energy: 0 ± 1 kcal/mol
barrier: 40 ± 1 kcal/mol

reactant: COC(=O)C[S:1](=O)(Cl)=[O:2].C[SH:3]
product: COC(=O)C[S:1](=O)(Cl)([OH:2])[S:3]C
bonds: broken S3-H4; formed S1-S3, O2-H4
reaction energy: 37 ± 1 kcal/mol
barrier: 47 ± 1 kcal/mol

---

reactant: CCO[CH:1]1[O:2][C:3]1=O
product: CCO[CH:1]=[O:2].[O+]#[C-:3]
bonds: broken C1-C3, O2-C3
reaction energy: -29 ± 1 kcal/mol
barrier: 23 ± 1 kcal/mol

reactant: C[CH2:1][O:2][CH:3]1C(=[O:5])[O:4]1
product: C[CH2:1][O:5]C([CH:3]=[O:2])=[O:4]
bonds: broken C1-O2, C3-O4; formed C1-O5
reaction energy: -26 ± 1 kcal/mol
barrier: 40 ± 1 kcal/mol

reactant: O=C1[CH:2](OC[CH3:1])[O:3]1
product: O=C([CH:2]1OC[CH2:1]1)[OH:3]
bonds: broken C1-H4, C2-O3; formed C1-C2, O3-H4
reaction energy: -20 ± 1 kcal/mol
barrier: 61 ± 1 kcal/mol

---

reactant: CN(CC(=O)[NH2:3])[C:1](CCC(=O)O)=[O:2]
product: CN1CC(=O)[NH:3][C:1]1(CCC(=O)O)[OH:2]
bonds: broken N3-H4; formed C1-N3, O2-H4
reaction energy: 14 ± 1 kcal/mol
barrier: 52 ± 1 kcal/mol

reactant: CN(C(=O)CCC(=O)O)[CH2:1][C:2](=O)[NH2:3]
product: CN(C(=O)CCC(=O)O)[CH3:1].O=[C:2]=[NH:3]
bonds: broken C1-C2, N3-H4; formed C1-H4
reaction energy: 20 ± 1 kcal/mol
barrier: 91 ± 1 kcal/mol

reactant: CN(CC(=O)[NH2:3])[C:2](=O)[CH2:1]CC(=O)O
product: CN1CC(=O)[NH:3][C:2]1=O.O=C(O)C[CH3:1]
bonds: broken C1-C2, N3-H4; formed C1-H4, C2-N3
reaction energy: 3 ± 1 kcal/mol
barrier: 100 ± 1 kcal/mol

reactant: C[N:3]([C:1](CCC(=O)O)=[O:2])[CH2:4]C(N)=O
product: C/[N:3]=[CH:4]\C(N)=O.O=C(O)CC[C:1][OH:2]
bonds: broken C1-N3, C4-H5; formed O2-H5
reaction energy: 99 ± 1 kcal/mol
barrier: 114 ± 1 kcal/mol

reactant: CN(CC(N)=O)[C:2]([CH2:1]CC(=O)[OH:4])=[O:3]
product: CN(CC(N)=O)[C:2][OH:3].O=C1C[CH2:1][O:4]1
bonds: broken C1-C2, O4-H5; formed C1-O4, O3-H5
reaction energy: 78 ± 1 kcal/mol
barrier: 115 ± 1 kcal/mol

---

reactant: CC#C[CH2:1]C(N(C)CCC#N)=[O:2]
product: CC#C/[CH:1]=C(\N(C)CCC#N)[OH:2]
bonds: broken C1-H3; formed O2-H3
reaction energy: 19 ± 1 kcal/mol
barrier: 59 ± 1 kcal/mol

reactant: CC#CC[C:1](=[O:2])[N:3](CCC#N)[CH3:4]
product: CC#CC[C:1][OH:2].N#CCC[N:3]=[CH2:4]
bonds: broken C1-N3, C4-H5; formed O2-H5
reaction energy: 86 ± 1 kcal/mol
barrier: 89 ± 1 kcal/mol